Calculated reactions, lowest barriers found (gas phase, no zero-point energy; relative to separate molecules; products apart, ions in contact; closed-shell steps only; from a machine-learned potential)

C=C(CC)SC(C)CC

| product | barrier (kcal/mol) | reaction energy (kcal/mol) |
|---|---|---|
| C/C=C\C.CCC(C)=S | 47 ± 1 | 19 ± 1 |
| C=CCC.CCC(C)=S | 48 ± 1 | 20 ± 1 |
| CC[C@]1(C)S[C@@H](C)[C@H]1C | 93 ± 1 | -6 ± 1 |

---

CC(N)OCN.O=C1CC12CC2

| product | barrier (kcal/mol) | reaction energy (kcal/mol) |
|---|---|---|
| CC(NC(=O)CC1CC1)OCN | 34 ± 1 | -65 ± 1 |

---

C=C1S[C@H](CC)[C@@H](C)[C@@]1(C)F

| product | barrier (kcal/mol) | reaction energy (kcal/mol) |
|---|---|---|
| C/C=C/[C@@H](C)[C@@](C)(F)C(C)=S | 62 ± 1 | 18 ± 1 |
| C/C=C\[C@@H](C)[C@@](C)(F)C(C)=S | 65 ± 1 | 17 ± 1 |

---

C/C=C(\C#CCl)C(C)O

| product | barrier (kcal/mol) | reaction energy (kcal/mol) |
|---|---|---|
| C=CC(=C=CCl)C(C)O | 47 ± 1 | -3 ± 1 |
| C/C=C1\C(=C/Cl)OC1C | 74 ± 1 | -9 ± 1 |
| C=C/C(C#CCl)=C/C.O | 74 ± 1 | 12 ± 1 |
| C/C=C\C#CCl.CC=O | 85 ± 1 | 15 ± 1 |

---

CCNC/C(=C\Br)NC

| product | barrier (kcal/mol) | reaction energy (kcal/mol) |
|---|---|---|
| CCNC/C(CBr)=N\C | 61 ± 1 | -1 ± 1 |
| CCN1CC1(CBr)NC | 65 ± 1 | 12 ± 1 |
| C.C=NC/C(=C\Br)NC | 91 ± 2 | 17 ± 1 |
| CN=C=CBr.[CH2-][NH2+]CC | 91 ± 1 | 96 ± 1 |

---

FC(=S)OC1CCN1

| product | barrier (kcal/mol) | reaction energy (kcal/mol) |
|---|---|---|
| C1=NCC1.O=C(F)S | 10 ± 1 | 10 ± 1 |
| C1=NCC1.F.O=C=S | 22 ± 1 | 0 ± 1 |
| FC=S.O=C1CCN1 | 63 ± 1 | 4 ± 1 |
| C1=C[NH2+]C1.[O-]C(F)=S | 82 ± 1 | 14 ± 1 |